Loss of ethane, calculated reaction energy and barrier (gas phase, electronic energies; products apart; closed-shell steps only)

(reaction energy, barrier; kJ/mol)
- CCCNB(C)CC → CB=NCCC.CC: 110 ± 2, 328 ± 2
- CCC(=O)NCC(C)C → CC.CC(C)CN=C=O: 74 ± 3, 362 ± 3
- CCCNB(C)CC → CB1CCCN1.CC: 22 ± 2, 284 ± 2
- CC/C(O)=C(/C)[C@H]1C[C@@H]1Cl → CC.CC(=C=O)[C@H]1C[C@@H]1Cl: 76 ± 3, 379 ± 3
- CCOC(CC)CF → CC.CC(C=O)CF: 20 ± 2, 405 ± 2
- CCN1C=CCCC1 → C1=CN=CCC1.CC: 61 ± 2, 307 ± 9
- CCC(O)(F)CCO → CC.O=C(F)CCO: 32 ± 2, 370 ± 2